Calculated reactions, lowest barriers found (electronic energies, gas phase; reactants and products apart; closed-shell steps only; machine-learned potential)

product, barrier, reaction energy (kJ/mol)

# B/C(Cl)=C1\CN1.N#C/N=C\S
N#CN(C=S)C12C[NH+]1[BH2-]C2Cl	88 ± 3	-161 ± 3

# CC(C)(C)COCOC[N+](=O)[O-]
O=NO.[CH]OCOCC(C)(C)C	262 ± 4	298 ± 4
CC(C)(C)COCO/C=[N+](\[O-])O	288 ± 4	70 ± 4  ([1,3] hydrogen shift)
CC(C)(C)CO[N+]1([O-])COCO1	368 ± 4	180 ± 4

# O=CC([SiH3])/C=C/c1ccc(Cl)cc1
[C-]#[O+].[SiH3]/C=C/Cc1ccc(Cl)cc1	199 ± 4	10 ± 4  (loss of carbon monoxide)
O=C/C=C/C=C1/C=CC(Cl)=CC1[SiH3]	295 ± 4	88 ± 4  ([1,5] shift of a group)

# CN(C)/C=C/C(C=O)C1CCC1
C=C(CC)C(C=O)/C=C/N(C)C	344 ± 9	-18 ± 4